Calculated relative energies of isomers, eV (gas phase, no zero-point energy; best shapes found)

C=C([O-])C1=[S+]CS1 < C1SC(=C2CO2)S1 < C=[S+]/C([S-])=C1/CO1
0.00, 0.27 ± 0.02, 1.36 ± 0.09

---

CN(C)C(O)COP(=O)(O)O < CN(C)C1COP(O)(O)(O)O1 < COP1(O)(O)OCC(O)N1C
0.00, 0.47 ± 0.03, 1.37 ± 0.03

---

C=CN1C[C@H]2C[C@H]([SiH3])[C@]1(C)C2 < C/C=N\CC1CC(C)=C([SiH3])C1 < C=C1C[C@@H](C/N=C/C)C[C@@H]1[SiH3] < C/C=N\C[C@@H]1C=C(C)[C@@H]([SiH3])C1
0.00, 0.20 ± 0.03, 0.25 ± 0.03, 0.29 ± 0.03

---

C=C(C)C1=CCC=C1 < C#CC(C=C)C(=C)C < C#CC1(C(=C)C)CC1
0.00, 1.75 ± 0.01, 1.90 ± 0.01

---

C[C@]1(C#N)CCC[C@@H]1F < CC1(C)C(=N)C=CC1F < C=CC(F)C(C)(C)C#N < C/C=C(/F)C(C)(C)C#N < CC(C)=C=NC/C=C\F
0.00, 0.55 ± 0.03, 0.76 ± 0.03, 0.82 ± 0.03, 2.20 ± 0.03

---

CC1(CO)CCCC1 < CCC1(C)CCOC1 < C=CC(C)(CC)CO < C[C@H]1[C@H](C)C1(C)CO < CC[C@]1(C)CO[C@H]1C < CC[C@]1(C)CO[C@@H]1C
0.00, 0.28 ± 0.01, 0.67 ± 0.01, 0.85 ± 0.01, 0.88 ± 0.01, 0.91 ± 0.01

---

CN(C)C(O)COP(=O)(O)O < CN(C)C(CO)OP(=O)(O)O < CN(C)C1COP(O)(O)(O)O1 < CN(C)C(CO)OP(=O)([O-])[OH2+]
0.00, 0.07 ± 0.03, 0.47 ± 0.03, 1.43 ± 0.03

---

CC/C(O)=N\C(C)=O < CC1N=C(O)CCO1 < CO/C(C)=N\C(C)=O < C=C(O)/N=C(/C)OC < COC1(C)CC(O)=N1 < C=C(O)NC(=C)OC
0.00, 0.36 ± 0.02, 0.65 ± 0.02, 1.48 ± 0.02, 1.49 ± 0.02, 1.86 ± 0.02

---

O=P1(O)OC(O)C(CO)O1 < O=CC(CO)OP(=O)(O)O < O=P(O)(O)O/C(=C\O)CO < O=CC1COP(O)(O)(O)O1 < O=P(O)(O)O[C@H]1CO[C@H]1O
0.00, 0.02 ± 0.03, 0.30 ± 0.03, 0.43 ± 0.03, 0.53 ± 0.03

---

N#CC(O)COP(=O)(O)O < N#CC1COP(O)(O)(O)O1 < O=C1N=P(O)(O)OCC1O < N#CC(O)C[OH+]P(=O)([O-])O < N#CC(O)COP(=O)([O-])[OH2+]
0.00, 0.41 ± 0.03, 0.57 ± 0.03, 1.46 ± 0.03, 1.59 ± 0.03